Computed barriers for different R in [R]CN=C=O with phosphaethene (addition) (gas phase, no zero-point energy; relative to separate molecules; lowest routes found; machine-learned potential, ±0.7 kcal/mol)

R = carboxymethyl: C=P.O=C=NCCC(=O)O → C=PC(=O)NCCC(=O)O

R,barrier / kcal/mol,reaction energy / kcal/mol
fluoromethyl,44.8,-19.2
4-methylphenyl,47.6,-20.4
dimethylamino,47.6,-19.3
oxiranyl,49.8,-20.7
carboxymethyl,51.1,-21.7
dimethylphosphino,53.4,-20.6
4-fluorophenyl,54.6,-20.9